Isomers, calculated energies in kJ/mol (gas phase, electronic energies; best shapes found)

C/C=[N+]1\[BH2-]OC1=O  0
BOC(C)N=C=O  7 ± 2
BOC(=O)/N=C/C  38 ± 2

---

C1=CCS[SiH2]C1  0
C=C[SiH2]CC=S  129 ± 2
C1S[C@H]2C[SiH2][C@@H]12  138 ± 2

---

C=C1/C(=N\C)CC1C  0
C=NC(C)CC#CC  35 ± 2
C=CC1=CC(C)N1C  41 ± 2
C=C=C1CC(C)N1C  80 ± 2

---

CC(O[SiH2]O)[SiH2]C=C=O  0
C[C@H]1OC(=O)[C@H]([SiH2]O)[SiH2]1  4 ± 3
C=C[SiH2]C([SiH2]O)C(=O)O  13 ± 3
CC1OC(O)=C([SiH2]O)[SiH2]1  48 ± 3
CC(O)[SiH2]C(=C=O)[SiH2]O  66 ± 3

---

N#CCC1C=CCC1  0
C=C/C=C(\C)CC#N  53 ± 2
N=C1C[C@H]2CC=C[C@@H]12  82 ± 2
N=C=CC1C=CCC1  117 ± 2
C=C=NC1C=CCC1  129 ± 2

---

O=CCOCO  0
CO/C=C/OO  307 ± 1
OOC1COC1  312 ± 1
CO/C=C\OO  314 ± 1
COC/C=[O+]\[O-]  398 ± 1
COC[C][OH+][O-]  721 ± 1

---

C#CC1CCC=C1c1cccs1  0
C=C1[C@H]2CC=C[C@@]12c1cccs1  25 ± 4
C1=C[C@]23S[C@H]1C=C2[C@@H]1CCC=C13  200 ± 4
C1=CC2(CC=CS2)C2=CCCC=12  232 ± 9

---

C=C(CC)C/C=N\C=O  0
C/C=C1/CC=NCOC1  29 ± 3
C=NCC/C(C=O)=C/C  31 ± 3

---

CN[C@](C)(Br)[C@H](C)F  0
CN[C@H](CBr)[C@H](C)F  27 ± 2
C[NH2+][C@H]([CH-]Br)[C@H](C)F  283 ± 2

---

CC(=O)C1CCC=C1C=O  0
C/C(O)=C1\CCC=C1C=O  13 ± 2
C[C@H]1O[C@H]2CC[C@@H]1C2=C=O  86 ± 2
C[C@]12OC=C3[C@H](CC[C@H]31)O2  244 ± 2